Computed reactions, easiest found (electronic energies, gas phase; reactants and products apart; closed-shell steps only)

Start: C=C=C1NC1=O.FC1C[SiH2]1
→ C=C1C2=C(N2)O[SiH2]CC1F: barrier 140 ± 3 kJ/mol   ΔE = -287 ± 3 kJ/mol
Start: C/C(N)=N/CON
→ C=NC(C)=N.NO: barrier 142 ± 2 kJ/mol   ΔE = 95 ± 2 kJ/mol
→ CC1(N)NCON1: barrier 223 ± 2 kJ/mol   ΔE = -8 ± 2 kJ/mol
→ C=NC(C)N.N=O: barrier 239 ± 2 kJ/mol   ΔE = 168 ± 9 kJ/mol
→ C=C([NH3+])[N-]CON: barrier 326 ± 2 kJ/mol   ΔE = 216 ± 2 kJ/mol  ([1,3] hydrogen shift)
Start: FC(Cl)(Cl)C1CO1
→ F[C@]1(Cl)OC[C@@H]1Cl: barrier 244 ± 2 kJ/mol   ΔE = -53 ± 2 kJ/mol
→ O=CCC(F)(Cl)Cl: barrier 257 ± 9 kJ/mol   ΔE = -94 ± 2 kJ/mol
→ CC(=O)C(F)(Cl)Cl: barrier 259 ± 9 kJ/mol   ΔE = -104 ± 2 kJ/mol
→ Cl.F/C(Cl)=C1\CO1: barrier 295 ± 2 kJ/mol   ΔE = 130 ± 2 kJ/mol  (loss of hydrogen chloride)
→ FC1COC1(Cl)Cl: barrier 311 ± 2 kJ/mol   ΔE = -23 ± 2 kJ/mol
→ ClC(Cl)=C1CO1.F: barrier 335 ± 2 kJ/mol   ΔE = 101 ± 2 kJ/mol  (loss of hydrogen fluoride)
Start: C[C@H]1C[C@@H]2CC[C@H](F)[C@H]2S1
→ C[C@H]1C[C@@H]2CC=C[C@H]2S1.F: barrier 272 ± 3 kJ/mol   ΔE = 70 ± 3 kJ/mol  (loss of hydrogen fluoride)
→ C=CC[C@@H]1CC[C@H](F)[C@H]1S: barrier 278 ± 9 kJ/mol   ΔE = 56 ± 3 kJ/mol
→ F[C@H]1CC[C@H]2CCCS[C@@H]21: barrier 380 ± 3 kJ/mol   ΔE = -25 ± 3 kJ/mol
→ C[C@H](S)C[C@H]1C=C(F)CC1: barrier 397 ± 3 kJ/mol   ΔE = 51 ± 3 kJ/mol
Start: OC1=NOC(=S)CN1
→ O=C1NCC(=S)ON1: barrier 156 ± 2 kJ/mol   ΔE = -42 ± 2 kJ/mol  ([1,3] hydrogen shift)
→ OC1=NOC(S)=CN1: barrier 243 ± 2 kJ/mol   ΔE = 43 ± 2 kJ/mol  ([1,3] hydrogen shift)
→ C=C1ON=C(O)NS1: barrier 302 ± 9 kJ/mol   ΔE = 97 ± 2 kJ/mol  ([1,3] shift of a group)
→ C=C=S.N=C(O)N=O: barrier 353 ± 2 kJ/mol   ΔE = 226 ± 2 kJ/mol  (retro-[4+2] cycloaddition)
Start: CC(F)Br.CCNSCS
→ CCNSCSC(C)Br.F: barrier 267 ± 9 kJ/mol   ΔE = -39 ± 3 kJ/mol